Easiest reactions found, calculated (gas phase, no zero-point energy; products apart; from a machine-learned potential, ±0.6 kcal/mol)

Reactions of CSC(C)/C(Cl)=N/N
→ CSC(C)C#[N+][NH-].Cl: Ea = 44 kcal/mol   ΔE 45 kcal/mol
→ C/C=C(\Cl)NN.C=S: Ea = 51 kcal/mol   ΔE 42 kcal/mol
→ C=CSC.NN[C]Cl: Ea = 83 kcal/mol   ΔE 63 kcal/mol

* * *

Reactions of C=C=C(C=O)C(=C)OC
→ C=C1CC(OC)=C1C=O: Ea = 35 kcal/mol   ΔE -6 kcal/mol
→ C#C/C(=C\O)C(=C)OC: Ea = 42 kcal/mol   ΔE 4 kcal/mol
→ C=C1COC(=C)/C1=C/O: Ea = 81 kcal/mol   ΔE -23 kcal/mol